Loss of carbon dioxide, calculated (gas phase, no zero-point energy; closed-shell steps only; from a machine-learned potential)

barrier in eV
- COC#CCC(=O)O → C=C=COC.O=C=O: 1.86 ± 0.02
- CC(C)c1ccc(CC(=O)O)cc1 → Cc1ccc(C(C)C)cc1.O=C=O: 3.23 ± 0.02
- C#CCCC(=O)/N=C\C(=O)O → C#CCCC(=O)N=C.O=C=O: 3.33 ± 0.03
- O=C(O)c1cccc(C2CC2)c1 → O=C=O.c1ccc(C2CC2)cc1: 3.21 ± 0.02
- CC(C)c1cccc(C(=O)O)c1 → CC(C)c1ccccc1.O=C=O: 3.21 ± 0.02
- COCc1ccc(C(=O)O)cc1 → COCc1ccccc1.O=C=O: 3.19 ± 0.02